Calculated reactions, lowest barriers found (gas phase, no zero-point energy; products apart, ions in contact; machine-learned potential)

reaction, barrier, reaction energy (kJ/mol)
SC1=C2CCN=C2CO1>>S=C1OCC2=NCCC12  217 ± 3  -35 ± 3
SC1=C2CCN=C2CO1>>S=C1OCC2=C1CCN2  295 ± 3  -43 ± 3
SC1=C2CCN=C2CO1>>OCC1=NCCC1=C=S  312 ± 9  16 ± 3
SC1=C2CCN=C2CO1>>SC1=C2CCN3[C@H](O1)[C@H]23  335 ± 9  201 ± 3
SC1=C2CCN=C2CO1>>SC1OCC2=C1CC=N2  356 ± 3  24 ± 3
C[C@@H](S)N(C)[C@@H](N)Br>>CC([S-])[NH+](C)C(N)Br  166 ± 2  105 ± 2
C[C@@H](S)N(C)[C@@H](N)Br>>CC(S)[NH+](C)C=N.[Br-]  222 ± 2  72 ± 3
C[C@@H](S)N(C)[C@@H](N)Br>>C.CN(C=S)C(N)Br  346 ± 2  24 ± 2